Computed reactions and barriers (electronic energies, gas phase; products apart; closed-shell steps only; ±3 kJ/mol)

CSN[C:1](CC(C)CN)([OH:2])[OH:3]>>CSN[C:1](CC(C)CN)=[O:2].[OH2:3]
broken C1–O3, O2–H4; formed O3–H4
Ea = 199 kJ/mol   ΔE -7 kJ/mol

CS[NH:1][C:2](O)(CC(C)CN)[OH:3]>>CS/[N:1]=[C:2](\O)CC(C)CN.[OH2:3]
broken N1–H4, C2–O3; formed O3–H4
Ea = 219 kJ/mol   ΔE +30 kJ/mol

CSNC(O)(O)C[CH:1](C)[CH2:2][NH2:3]>>CSNC(O)(O)C[C:1](C)=[CH2:2].[NH3:3]
broken C1–H4, C2–N3; formed N3–H4
Ea = 319 kJ/mol   ΔE +57 kJ/mol

CS[NH:1][C:2](O)(O)[CH2:3]C(C)CN>>CC(CN)[CH3:3].CS[N:1]=[C:2](O)O
broken N1–H4, C2–C3; formed C3–H4
Ea = 420 kJ/mol   ΔE +49 kJ/mol

* * *

C=C(C)[C@:1](C)([F:2])[C@@H:3](C)N>>C=C(C)/[C:1](C)=[C:3](/C)N.[FH:2]
broken C1–F2, C3–H4; formed F2–H4
Ea = 257 kJ/mol   ΔE +42 kJ/mol

C=C(C)[C@](C)(F)[C@@H:1]([CH3:2])[NH2:3]>>C=C(C)C(C)(F)[CH:1]=[CH2:2].[NH3:3]
broken C1–N3, C2–H4; formed N3–H4
Ea = 313 kJ/mol   ΔE +75 kJ/mol

C=C(C)[C@:1](C)(F)[C@@H:2](C)[NH2:3]>>C=C(C)[CH:1](C)F.C[CH:2]=[NH:3]
broken C1–C2, N3–H4; formed C1–H4
Ea = 424 kJ/mol   ΔE +86 kJ/mol

C[C@@](F)([C@H](N)[CH3:3])[C:2](C)=[CH2:1]>>C[C@@]1(F)[C@H](N)[CH2:3][CH2:1][C@H:2]1C
broken C3–H4; formed C1–C3, C2–H4
Ea = 457 kJ/mol   ΔE -66 kJ/mol